Easiest computed reactions found for CC(=O)OCc1cccs1, by partner (electronic energies, gas phase; relative to separate molecules; closed-shell steps only; machine-learned potential, ±0.9 kcal/mol)

| partner | products | barrier (kcal/mol) | reaction energy (kcal/mol) |
|---|---|---|---|
| ozone | CC(=O)OCC1=C[C@@H]2OOO[C@@H]2S1 | 8.9 | -37.7 |
| phosphaethene | C=C(OCc1cccs1)OPC | 32.3 | -6.7 |
| hydrogen sulfide | CC(O)(S)OCc1cccs1 | 38.2 | 8.0 |
| nitric acid | CC(=O)OCC1=C[C@@H]2ON(O)O[C@@H]2S1 | 39.0 | 11.0 |
| hydrogen cyanide | CC(=O)OC[C@@]12C=C[C@@H](N=C1)S2 | 42.3 | 18.8 |
| nitrone | C=NOC(C)(OC)OCc1cccs1 | 71.6 | 5.1 |